Isomers, calculated energies in kJ/mol (gas phase, electronic energies; best shapes found; from a machine-learned potential, ±3 kJ/mol)

isomer,energy
C=C1CC(C)=C(CN)CS1,0
C[C@]12C[C@@]1(C)/C(=C/N)CS2,5
C=C(CN)C1(C)CC(=S)C1,82
CC1=[S+][CH-]C(CN)=C(C)C1,92
C=C1CC(=C)[C-](C[NH3+])CS1,202

---

isomer,energy
CC[C@H]1C[C@@H](Br)[SiH2]1,0
C/C=C\C([SiH3])CBr,16
CCC([SiH3])/C=C/Br,26
CC[C@H]1[SiH2][C@H]1CBr,53

---

isomer,energy
CCCC(C)(CS)C(C)=O,0
CCC[C@]1(C)CS[C@]1(C)O,29
C=C(O)C(C)(CS)CCC,55